Calculated reaction energies (electronic energies, gas phase; products apart; closed-shell steps only)

**N#CCO[SiH3]**
* C=O.[C-]#[N+][SiH3], ΔE = 36.3 ± 0.3 kcal/mol  (loss of formaldehyde)
* C=C=N.O=[SiH2], ΔE = 45.0 ± 0.3 kcal/mol
* [C]1CO[SiH2]N1, ΔE = 9.1 ± 0.3 kcal/mol
* C1=N[SiH2]OC1, ΔE = -20.6 ± 0.3 kcal/mol
* N#CC=O.[SiH4], ΔE = 46.9 ± 0.3 kcal/mol
**Cl[SiH2]OCCc1ccccc1**
* Cl[Si@@H]1OCCC2=C[C@@H]1C=CC2, ΔE = 29.0 ± 0.8 kcal/mol
* Cl[Si@@H]1OCCC2=C[C@H]1C=CC2, ΔE = 29.1 ± 0.8 kcal/mol
* C=Cc1ccccc1.O[SiH2]Cl, ΔE = 13.1 ± 0.8 kcal/mol
* Cl[Si@@H]1OCC[C@H]2C=C[C@H]1C=C2, ΔE = 58.8 ± 0.8 kcal/mol
* Cl[SiH2]OCC=C1C=CCC=C1, ΔE = 29.7 ± 0.8 kcal/mol  ([1,5] hydrogen shift)
* Cl[SiH2]OCCC1=C=CC=CC1, ΔE = 75.8 ± 0.8 kcal/mol  ([1,5] hydrogen shift)
**C#C[SiH2]OC**
* C=C=[SiH]OC, ΔE = 25.4 ± 0.4 kcal/mol  ([1,3] hydrogen shift)
* C1=C[SiH2]OC1, ΔE = -25.4 ± 0.3 kcal/mol
* CO[SiH]1C=C1, ΔE = 5.8 ± 0.4 kcal/mol
* C#C[SiH3].C=O, ΔE = 48.4 ± 0.4 kcal/mol  (loss of formaldehyde)
* COC=C=[SiH2], ΔE = 57.1 ± 0.4 kcal/mol  ([1,3] shift of a group)
* C.C#C[SiH]=O, ΔE = 19.3 ± 0.4 kcal/mol  (loss of methane)
**CO[SiH2]O**
* CO[SiH]=O.[H][H], ΔE = 42.2 ± 0.3 kcal/mol  (loss of hydrogen)
* C=O.O[SiH3], ΔE = 53.8 ± 0.3 kcal/mol  (loss of formaldehyde)
* C1O[SiH2]1.O, ΔE = 70.3 ± 0.3 kcal/mol  (loss of water)
* C.O=[SiH]O, ΔE = 13.2 ± 0.3 kcal/mol  (loss of methane)
* O[SiH]1CO1.[H][H], ΔE = 47.7 ± 0.3 kcal/mol  (loss of hydrogen)
* C[SiH](O)O, ΔE = -25.9 ± 0.3 kcal/mol